Calculated reactions, lowest barriers found (gas phase, electronic energies; products apart; ±0.6 kcal/mol)

# N/C=N/NC(O)C=O
- N/C=N/N.O=CC=O: activation energy 40.3 kcal/mol; reaction energy 21.6 kcal/mol
- N=CNNC(O)C=O: activation energy 52.8 kcal/mol; reaction energy 6.3 kcal/mol  ([1,3] hydrogen shift)
- N/[C-]=N/[NH2+]C(O)C=O: activation energy 53.5 kcal/mol; reaction energy 46.1 kcal/mol  ([1,3] hydrogen shift)
- N/C=N/N=C\C=O.O: activation energy 57.5 kcal/mol; reaction energy 6.2 kcal/mol  (loss of water)
- N[C@H]1N=N[C@@H](O)CO1: activation energy 72.9 kcal/mol; reaction energy 8.5 kcal/mol

---

# CSC1OC1=C=NCO
- C=O.CS[C@H]1O[C@@H]1C#N: activation energy 22.1 kcal/mol; reaction energy -21.6 kcal/mol  (loss of formaldehyde)
- C=O.CSC1OC1=C=N: activation energy 52.6 kcal/mol; reaction energy 18.0 kcal/mol  (loss of formaldehyde)
- CSC(O)C#C/N=C/O: activation energy 60.6 kcal/mol; reaction energy -32.6 kcal/mol

---

# O/N=C\Cc1cccs1
- O=N[C@H]1C[C@@]12CC=CS2: activation energy 54.1 kcal/mol; reaction energy 41.2 kcal/mol
- C=CN=O.c1ccsc1: activation energy 65.5 kcal/mol; reaction energy 38.5 kcal/mol
- ON[C]Cc1cccs1: activation energy 76.8 kcal/mol; reaction energy 40.0 kcal/mol  ([1,2] hydrogen shift)
- O=N[C@H]1C[C@@H]2SC=C[C@@H]12: activation energy 82.6 kcal/mol; reaction energy 61.2 kcal/mol
- N=C(O)Cc1cccs1: activation energy 88.2 kcal/mol; reaction energy -42.3 kcal/mol